Loss of ethane, calculated reaction energy and barrier (gas phase, no zero-point energy; products apart; closed-shell steps only; ±3 kJ/mol)

(reaction energy, barrier; kJ/mol)
C=CC(CC)(COC)NC | C=C/C(COC)=N/C.CC | +62 | 423
CC[C@@](N)(CS)[C@H](C)CCl | CC.CC(CCl)C(=N)CS | +49 | 423
CCC(C)(CC(C)=N)C(C)C | C=C(CC(C)=N)C(C)C.CC | +74 | 463
CCC(C)(CBr)NC | C/N=C(\C)CBr.CC | +66 | 423
C=C=C(CCBr)C(N)CC | C=C=C(C=N)CCBr.CC | +68 | 428
CC[C@@H](O)[C@H](Cl)[SiH2]CN | CC.NC[SiH2]C(Cl)C=O | +64 | 383
CCP(C)N/C=C(\C)N | C/P=N/C=C(\C)N.CC | +79 | 350
CCC1(C)N=NCCN1 | CC.CC1=NCCN=N1 | +57 | 419
C=C(CCO)C(S)(CC)OC | C=C(CCO)C(=S)OC.CC | +13 | 315
C=C(C(C)=O)C(O)(O)CC | C=C(C(C)=O)C(=O)O.CC | +6 | 336